Calculated start, saddle point and product (electronic energies, gas phase; ±0.6 kcal/mol)

C=C/C=C(/C)P(C)C → C=P(C)=C(C)/C=C\C ([1,6] hydrogen shift)

21
reactant, positions in Å
C 1.8 2.2 -0.2
C 2.2 1.0 0.3
C 1.7 -0.3 -0.1
C 0.5 -0.7 -0.4
C 0.3 -2.1 -0.9
P -1.0 0.4 -0.5
C -1.1 1.0 1.2
C -2.4 -0.8 -0.4
H 2.3 3.1 0.2
H 0.9 2.3 -0.8
H 3.1 1.0 0.9
H 2.5 -1.1 -0.1
H 1.3 -2.6 -0.9
H -0.1 -2.1 -1.9
H -0.4 -2.7 -0.3
H -0.3 1.8 1.4
H -0.9 0.2 2.0
H -2.0 1.5 1.4
H -2.3 -1.5 0.5
H -2.4 -1.4 -1.3
H -3.3 -0.3 -0.3

21
transition state, 50.6 kcal/mol above the reactant
C 1.4 2.1 0.2
C 2.2 0.9 0.4
C 1.7 -0.3 0.0
C 0.5 -0.8 -0.4
C 0.3 -2.2 -0.9
P -1.0 0.3 -0.4
C -1.0 1.1 1.2
C -2.4 -0.8 -0.5
H 1.8 3.0 0.5
H 0.8 2.2 -0.7
H 3.1 1.0 0.8
H 2.5 -1.1 0.0
H 1.3 -2.7 -1.0
H -0.2 -2.2 -1.8
H -0.3 -2.8 -0.2
H 0.3 1.9 0.9
H -0.6 0.7 2.0
H -1.8 1.8 1.3
H -2.4 -1.6 0.2
H -2.4 -1.3 -1.5
H -3.3 -0.2 -0.4

21
product, 31.2 kcal/mol relative to the reactant
C 1.7 1.9 0.2
C 2.1 0.6 0.8
C 1.6 -0.6 0.6
C 0.3 -0.9 -0.1
C 0.4 -2.1 -1.0
P -1.1 -0.1 0.2
C -1.4 1.2 1.2
C -2.5 -0.6 -0.8
H 2.5 2.5 -0.2
H 1.0 1.7 -0.6
H 3.0 0.7 1.4
H 2.1 -1.4 1.0
H 1.0 -2.0 -1.9
H -0.6 -2.4 -1.4
H 0.7 -3.0 -0.5
H 1.2 2.6 0.9
H -0.7 1.6 1.8
H -2.4 1.5 1.3
H -2.7 -1.7 -0.6
H -2.3 -0.5 -1.8
H -3.4 -0.0 -0.5

Changing bonds at start, saddle and product (Å; atoms numbered as listed): C7-H16 1.09, 1.65, 2.95; C1-H16 2.64, 1.22, 1.09